[R]CC(=O)OC(C)=O with cyanide (hydrogen transfer between molecules): calculated barriers against R (gas phase, no zero-point energy; relative to the pair in contact; products in contact; lowest routes found; machine-learned potential, ±0.8 kcal/mol)

R = 4-chlorophenyl: CC(=O)OC(=O)Cc1ccc(Cl)cc1.[C-]#N → C#N.C=C([O-])OC(=O)Cc1ccc(Cl)cc1

| R | barrier relative to R = H (kcal/mol) | reaction energy (kcal/mol) |
|---|---|---|
| cyano | -2.4 | +8.0 |
| 4-aminophenyl | -1.0 | +9.3 |
| propargyl | -0.6 | +5.4 |
| H | 0.0 | +6.0 |
| silyl | +0.6 | +6.2 |
| 4-chlorophenyl | +1.7 | +8.4 |
(R = H: 19.0 kcal/mol)